Calculated reactions, lowest barriers found (gas phase, no zero-point energy; products apart; closed-shell steps only)

{"reactant": "COC(=O)C1C=C1", "reactions_kcal_mol": [{"product": "CO/C=C/C=C=O", "reaction_energy": -7.9, "barrier": 68.3, "error": 0.3}, {"product": "COC(O)=C1C=C1", "reaction_energy": 41.6, "barrier": 81.4, "error": 0.4, "type": "[1,3] hydrogen shift"}]}

---

{"reactant": "OC1=CC1c1ccco1", "reactions_kcal_mol": [{"product": "O[C]/C=C\\c1ccco1", "reaction_energy": 10.3, "barrier": 30.8, "error": 0.4, "type": "ring opening"}, {"product": "O=C=C/C=C1/CC=CO1", "reaction_energy": -27.0, "barrier": 35.3, "error": 0.4}, {"product": "O=C=CCc1ccco1", "reaction_energy": -39.3, "barrier": 58.5, "error": 0.4}, {"product": "O=C=C/C=C1\\C=CCO1", "reaction_energy": -27.5, "barrier": 63.1, "error": 0.4}, {"product": "O=C1CC1c1ccco1", "reaction_energy": -20.4, "barrier": 68.2, "error": 0.4}]}

---

{"reactant": "CSCSCCCO", "reactions_kcal_mol": [{"product": "C=CCSCSC.O", "reaction_energy": 11.4, "barrier": 73.5, "error": 0.6, "type": "loss of water"}, {"product": "C=O.CCSCSC", "reaction_energy": 17.6, "barrier": 95.6, "error": 0.6, "type": "loss of formaldehyde"}]}

---

{"reactant": "NCCSCC1CC1", "reactions_kcal_mol": [{"product": "C=C(C)CSCCN", "reaction_energy": -10.3, "barrier": 71.0, "error": 2.1}, {"product": "CC/C=C\\SCCN", "reaction_energy": -9.6, "barrier": 77.9, "error": 2.1}, {"product": "C=N.CSCC1CC1", "reaction_energy": 21.8, "barrier": 78.8, "error": 2.1}]}

---

{"reactant": "C[C@@H]1OO[C@]1(C)[C@H](C)SF", "reactions_kcal_mol": [{"product": "CC(=O)C(C)SF.CC=O", "reaction_energy": -60.2, "barrier": 30.0, "error": 2.2, "type": "retro-[2+2] cycloaddition"}, {"product": "CC(=S)[C@@]1(C)OO[C@H]1C.F", "reaction_energy": -5.6, "barrier": 51.9, "error": 0.7, "type": "loss of hydrogen fluoride"}, {"product": "C=C([C@H](C)OO)[C@H](C)SF", "reaction_energy": -2.4, "barrier": 62.5, "error": 0.7}, {"product": "C=C[C@](C)(OO)[C@H](C)SF", "reaction_energy": 0.1, "barrier": 63.9, "error": 0.7}]}

---

{"reactant": "CSC1(F)[C@@H](C)N(C)[C@@H]1C", "reactions_kcal_mol": [{"product": "CSC1=C(C)N(C)C1C.F", "reaction_energy": 12.3, "barrier": 59.5, "error": 0.7, "type": "loss of hydrogen fluoride"}, {"product": "CF.C[C@@H]1C(=S)[C@@H](C)N1C", "reaction_energy": 23.8, "barrier": 83.8, "error": 0.8, "type": "loss of fluoromethane"}]}

---

{"reactant": "CN/C(C)=C(\\Cl)C(O)S", "reactions_kcal_mol": [{"product": "CN/C(C)=C(\\Cl)C=O.S", "reaction_energy": 3.5, "barrier": 29.6, "error": 0.6, "type": "loss of hydrogen sulfide"}, {"product": "CNC(C)(S)/C(Cl)=C/O", "reaction_energy": 1.2, "barrier": 30.2, "error": 0.6, "type": "[1,3] shift of a group"}, {"product": "CN/C(C)=C(\\Cl)C=S.O", "reaction_energy": 1.9, "barrier": 39.0, "error": 0.6, "type": "loss of water"}, {"product": "C=C(NC)/C(Cl)=C/S.O", "reaction_energy": 9.7, "barrier": 50.4, "error": 0.6, "type": "loss of water"}]}

---

{"reactant": "N#CCSCCl", "reactions_kcal_mol": [{"product": "C=C=N.S=CCl", "reaction_energy": 43.9, "barrier": 55.5, "error": 0.4}, {"product": "CCl.N#CC=S", "reaction_energy": 25.3, "barrier": 77.0, "error": 2.0, "type": "loss of chloromethane"}, {"product": "C=S.N#CCCl", "reaction_energy": 29.0, "barrier": 83.2, "error": 2.0}, {"product": "C=C=NCl.C=S", "reaction_energy": 75.0, "barrier": 87.0, "error": 0.5}]}